Calculated barriers (electronic energies, gas phase; closed-shell steps only; from a machine-learned potential)

Reactions of C=C1CC(=O)C1(C)CCl
- C=C1CC(=O)C(C)(Cl)C1: activation energy 261 ± 3 kJ/mol
- CC1=CC(=O)C1(C)CCl: activation energy 268 ± 3 kJ/mol
- C=CCC(=O)/C(C)=C/Cl: activation energy 294 ± 9 kJ/mol
- C=C1C=C(O)C1(C)CCl: activation energy 322 ± 3 kJ/mol
- C=C(CCl)C(=C)CC=O: activation energy 326 ± 3 kJ/mol
- C[C@]12CC(=O)[C@@]1(CCl)C2: activation energy 368 ± 9 kJ/mol


Reactions of C=C1CSC2=C1[SiH](C)CC2
- C[SiH]1CCC(=S)C1=C1CC1: activation energy 252 ± 3 kJ/mol
- C=C1C[S+]=C2CC[Si-](C)C12: activation energy 320 ± 9 kJ/mol
- C=C1CS[C@H]2CC[Si@@H]3C[C@]123: activation energy 353 ± 9 kJ/mol
- C[Si@]12CC[C@@H]3SCC(=C31)C2: activation energy 438 ± 3 kJ/mol


Reactions of CC(F)OC(S)(Br)Br
- Br.CC(F)OC(=S)Br: activation energy 128 ± 2 kJ/mol
- CC(O)F.S=C(Br)Br: activation energy 186 ± 2 kJ/mol
- C=COC(S)(Br)Br.F: activation energy 277 ± 2 kJ/mol